[R]C=COCC=C: computed barriers for 6 substituents R (electronic energies, gas phase; closed-shell steps only; lowest routes found; machine-learned potential, ±1.5 kJ/mol)

R = acetyl: C=CCO/C=C/C(C)=O → CC(=O)C1CC=COC1

| R | barrier relative to R = H (kJ/mol) | reaction energy (kJ/mol) |
|---|---|---|
| trifluoromethoxy | -16 | -123 |
| acetyl | -16 | -79 |
| cyclopropyl | -12 | -101 |
| hydroxymethyl | -4 | -99 |
| dimethylphosphino | -2 | -86 |
| H | 0 | -96 |
(R = H: 293 kJ/mol)